Calculated reactions, lowest barriers found (gas phase, no zero-point energy; reactants and products apart; closed-shell steps only)

Reactions of CSC(O)NO.NCC(=O)OP
→ CS[C@H](NO)O[C@](O)(CN)OP: barrier 1.75 ± 0.04 eV; ΔE = -0.05 ± 0.04 eV  (addition)

Reactions of CPC(C)(C)[C@H]([SiH3])[C@@]1(C)CO1
→ CPC(C)(C)[C@H]([SiH3])[C@H](C)C=O: barrier 2.40 ± 0.09 eV; ΔE = -0.82 ± 0.03 eV
→ C=C(CO)C([SiH3])C(C)(C)PC: barrier 2.52 ± 0.03 eV; ΔE = -0.37 ± 0.03 eV
→ CPC(C)(C)[C@H]([SiH3])[C@@]1(C)[CH-][OH+]1: barrier 3.17 ± 0.03 eV; ΔE = 2.62 ± 0.03 eV  ([1,2] hydrogen shift)
→ CC1(C[SiH3])CO1.CP=C(C)C: barrier 3.66 ± 0.03 eV; ΔE = 0.69 ± 0.03 eV
→ C.C[PH]1=CC(=O)C([SiH3])C1(C)C: barrier 5.36 ± 0.03 eV; ΔE = -0.63 ± 0.03 eV  (loss of methane)

Reactions of CC1=CNCO1.ON(Cl)CS
→ CC1(SCN(O)Cl)CNCO1: barrier 1.27 ± 0.03 eV; ΔE = -0.97 ± 0.03 eV  (addition)
→ C[C@H]1OCN[C@@H]1SCN(O)Cl: barrier 1.41 ± 0.03 eV; ΔE = -0.85 ± 0.03 eV  (addition)

Reactions of CC1=C(NS)C1.OCPS
→ CC1C/C1=[NH+]/[S-].OCPS: barrier 0.80 ± 0.03 eV; ΔE = -0.37 ± 0.03 eV
→ C[C@H]1C[C@]1(NS)OCPS: barrier 1.58 ± 0.03 eV; ΔE = -1.67 ± 0.03 eV  (addition)